Computed reactions and their energies (gas phase, no zero-point energy; products apart; closed-shell steps only; machine-learned potential, ±0.6 kcal/mol)

Start: CB(N)CC(C)=N

| product | reaction energy (kcal/mol) |
|---|---|
| CB(N)/C=C(/C)N | 0.6 |
| CB=N.CC(C)=N | 33.4 |
| C=BN.CC(C)=N | 54.8 |
| CB(C)N.CC#N | 6.5 |
| C.CB(N)CC#N | 1.1 |
| CB(C)NC(C)=N | 2.2 |

Start: C[C@@H](P)C[C@](C)(N)CP

| product | reaction energy (kcal/mol) |
|---|---|
| C=CCC(C)(N)CP.P | 23.4 |
| CCCC(C)(CP)NP | -2.9 |
| C=C(CP)CC(C)P.N | 14.5 |
| CC(=N)CC(C)P.CP | 13.2 |
| CC(=N)CP.CC(C)P | 13.8 |

Start: C[C@@H](N)[C@@H](C)C#C[C@H]1CS1

| product | reaction energy (kcal/mol) |
|---|---|
| C=C(S)C#C[C@H](C)[C@@H](C)N | -1.0 |
| C.C[C@@H](C#C[C@H]1CS1)C=N | 17.3 |